Easiest reactions found, calculated (gas phase, no zero-point energy; reactants and products apart; closed-shell steps only; from a machine-learned potential)

C1=CC12CC2.C=NC1C=CS1

| product | barrier (kJ/mol) | reaction energy (kJ/mol) | kind |
|---|---|---|---|
| C=NC1=C[C@H]([C@H]2CC23CC3)S1 | 109 ± 3 | -252 ± 3 | addition |

* * *

N=CCC/C=C(\F)CP

| product | barrier (kJ/mol) | reaction energy (kJ/mol) | kind |
|---|---|---|---|
| F[C@H](CP)[C@@H]1CCC=N1 | 237 ± 3 | -67 ± 3 |  |
| N=CCCCC1(F)CP1 | 255 ± 9 | 3 ± 3 |  |
| N[C@H]1CC=C[C@@]1(F)CP | 266 ± 9 | -57 ± 3 |  |
| N/C=C/C/C=C(\F)CP | 279 ± 3 | 4 ± 3 | [1,3] hydrogen shift |
| F.N=CCCC=C=CP | 296 ± 3 | 103 ± 3 | loss of hydrogen fluoride |

* * *

C=C(C)[C@]1(O)C=CN(C)[C@H]1Br

| product | barrier (kJ/mol) | reaction energy (kJ/mol) | kind |
|---|---|---|---|
| C=C(C)C1(O)CC=[N+](C)[C-]1Br | 237 ± 3 | 113 ± 3 | hydrogen shift |

* * *

CPC(=O)F.N=C(O)C(N)O

| product | barrier (kJ/mol) | reaction energy (kJ/mol) | kind |
|---|---|---|---|
| CPC(=O)OC(=N)C(N)O.F | 145 ± 3 | 6 ± 3 |  |
| C/P(=[NH+]/[C@H](O)[C@H](N)O)=C(\[O-])F | 253 ± 3 | -83 ± 3 | addition |
| C/P(=[NH+]\[C@H](O)[C@H](N)O)=C(\[O-])F | 273 ± 3 | -80 ± 3 | addition |

* * *

CCC(=O)C(C)(N)N

| product | barrier (kJ/mol) | reaction energy (kJ/mol) | kind |
|---|---|---|---|
| CCC(=O)C(C)=N.N | 220 ± 2 | 48 ± 2 | loss of ammonia |
| C/C=C(\O)C(C)(N)N | 312 ± 2 | 32 ± 2 | [1,3] hydrogen shift |
| CC.CC(=N)N.[C-]#[O+] | 334 ± 3 | 57 ± 2 |  |
| C=C.CC(N)(N)C=O | 347 ± 2 | 136 ± 2 | loss of ethylene |

* * *

COOC(C)(Cl)CPC

| product | barrier (kJ/mol) | reaction energy (kJ/mol) | kind |
|---|---|---|---|
| C=C(CPC)OOC.Cl | 152 ± 3 | 86 ± 3 | loss of hydrogen chloride |

* * *

CCC1(C)C(=O)CCC1=C=O

| product | barrier (kJ/mol) | reaction energy (kJ/mol) | kind |
|---|---|---|---|
| C=C.CC1=C(O)CCC1=C=O | 245 ± 2 | 150 ± 2 | loss of ethylene |
| C=C.CC1=C(C=O)CCC1=O | 257 ± 9 | 70 ± 2 | loss of ethylene |
| C[C@]12CCC(=O)[C@@H]1CCC2=O | 273 ± 2 | -48 ± 2 |  |
| CC12CCC(O)=C1CCC2=O | 315 ± 2 | -36 ± 2 |  |
| C=CC(=C=O)C(C)(C=O)CC | 342 ± 2 | 92 ± 2 |  |

* * *

CCC1=C(CC(C)O)CC1

| product | barrier (kJ/mol) | reaction energy (kJ/mol) | kind |
|---|---|---|---|
| C=C(CC)C(=C)CC(C)O | 158 ± 2 | -17 ± 2 | ring opening |
| C/C=C/C1=C(CC)CC1.O | 294 ± 2 | 39 ± 2 | loss of water |
| C=C.CCC#CCC(C)O | 340 ± 9 | 130 ± 2 | retro-[2+2] cycloaddition |
| CC=O.CCC1=C(C)CC1 | 370 ± 2 | 58 ± 2 | loss of acetaldehyde |
| C.CCC1=C(CC=O)CC1 | 378 ± 2 | 52 ± 2 | loss of methane |